Lowest calculated barriers found (gas phase, electronic energies; products apart)

{"reactant": "C=NC(=C=C=S)C#CC", "reactions_kcal_mol": [{"product": "C=NC1=C=C(C)SC#C1", "barrier": 34.1, "reaction_energy": 30.4, "error": 0.7, "type": "ring closure (ring of 6)"}, {"product": "C#[N+]C(=C=CC)C#C[S-]", "barrier": 58.7, "reaction_energy": 48.7, "error": 2.1, "type": "[1,5] hydrogen shift"}, {"product": "C=CC1=C(N=C)C1=C=S", "barrier": 72.1, "reaction_energy": 19.3, "error": 2.1}]}

* * *

{"reactant": "CC(CF)(CCl)C(=N)Cl", "reactions_kcal_mol": [{"product": "CC(C#N)(CF)CCl.Cl", "barrier": 41.9, "reaction_energy": 6.5, "error": 0.6, "type": "loss of hydrogen chloride"}, {"product": "C=C(CCl)C(=N)Cl.CF", "barrier": 90.8, "reaction_energy": 27.1, "error": 2.1, "type": "loss of fluoromethane"}, {"product": "CCC(F)(CCl)C(=N)Cl", "barrier": 95.3, "reaction_energy": 2.1, "error": 0.6}, {"product": "CC(CF)CCl.N#CCl", "barrier": 101.6, "reaction_energy": 23.2, "error": 2.1}]}

* * *

{"reactant": "C=N[C@H]1OC=N[C@@H]1C", "reactions_kcal_mol": [{"product": "CC1C=NCN1C=O", "barrier": 46.3, "reaction_energy": -15.2, "error": 0.6, "type": "[3,3] sigmatropic shift"}, {"product": "C=N.Cc1cocn1", "barrier": 61.2, "reaction_energy": 10.3, "error": 0.6}, {"product": "C=NC/C(C)=N\\C=O", "barrier": 63.9, "reaction_energy": 7.7, "error": 0.6}, {"product": "[C-]#[N+][C@H](C)[C@H](O)N=C", "barrier": 68.4, "reaction_energy": 18.7, "error": 0.6}]}

* * *

{"reactant": "C#CC(=C)[C@H]1O[C@H]1Br", "reactions_kcal_mol": [{"product": "C#C/C(=C/C=O)CBr", "barrier": 43.2, "reaction_energy": -22.4, "error": 0.6}, {"product": "C#CC(=C)C(=O)CBr", "barrier": 61.5, "reaction_energy": -25.4, "error": 2.1}]}